Calculated reaction path (gas phase, no zero-point energy; ±0.03 eV)

CC(F)n1ccoc1=O → C=Cn1ccoc1=O.F (loss of hydrogen fluoride)

Reactant (Å):
C 0.64 1.91 0.48
C -0.13 1.10 -0.53
F 0.51 1.20 -1.75
N -0.25 -0.28 -0.18
C 0.77 -1.15 0.22
C 0.21 -2.36 0.30
O -1.12 -2.29 -0.05
C -1.41 -0.99 -0.37
O -2.49 -0.60 -0.72
H 0.68 2.94 0.15
H 1.66 1.53 0.57
H 0.15 1.86 1.45
H -1.15 1.46 -0.67
H 1.78 -0.83 0.40
H 0.60 -3.32 0.56

Transition state (Å), 2.48 eV above it:
C 0.87 1.87 0.29
C -0.23 1.10 -0.17
F 0.88 0.96 -1.95
N -0.41 -0.19 0.11
C 0.47 -1.09 0.74
C -0.06 -2.30 0.57
O -1.24 -2.23 -0.15
C -1.47 -0.93 -0.47
O -2.39 -0.51 -1.09
H 0.68 2.94 0.36
H 1.33 1.61 -0.83
H 1.46 1.46 1.10
H -1.04 1.54 -0.74
H 1.37 -0.78 1.22
H 0.25 -3.27 0.87

Product (Å), at +0.54 eV:
C 0.58 1.96 0.48
C -0.41 1.21 -0.02
F 2.24 0.72 -1.78
N -0.50 -0.17 0.08
C 0.41 -1.08 0.64
C -0.14 -2.28 0.52
O -1.37 -2.19 -0.10
C -1.60 -0.87 -0.38
O -2.58 -0.44 -0.92
H 0.55 3.02 0.34
H 1.61 1.21 -1.30
H 1.39 1.54 1.05
H -1.24 1.63 -0.57
H 1.36 -0.78 1.05
H 0.19 -3.27 0.79

Changing bonds at start, saddle and product (Å; atoms numbered as listed): C1–H11 1.09, 1.24, 2.19; C2–F3 1.39, 2.11, 3.21; F3–H11 2.61, 1.37, 0.93